Computed activation energies (gas phase, electronic energies; relative to separate molecules; from a machine-learned potential)

{"reactant": "C=C(O)N(S)CC", "reactions_kcal_mol": [{"product": "C=C=O.CCNS", "barrier": 39.1, "error": 0.5, "type": "loss of ketene"}, {"product": "CCN1SC1(C)O", "barrier": 41.8, "error": 0.5}, {"product": "CCN(S)C(C)=O", "barrier": 45.2, "error": 0.5, "type": "[1,3] hydrogen shift"}, {"product": "C/C(O)=N\\S.C=C", "barrier": 55.2, "error": 0.5, "type": "loss of ethylene"}, {"product": "C/C=N\\C(C)=O.S", "barrier": 55.9, "error": 0.5, "type": "loss of hydrogen sulfide"}]}

---

{"reactant": "C1=NC12CS2.C[C@H](S)[C@H]1NS1", "reactions_kcal_mol": [{"product": "C[C@H](S[C@@H]1N[C@]12CS2)[C@H]1NS1", "barrier": 38.4, "error": 0.8, "type": "addition"}]}

---

{"reactant": "C[S+](C)CC1([N+](=O)[O-])C=C([O-])OC1=O", "reactions_kcal_mol": [{"product": "C[S+](C)CC1=CC(=O)OC1=O.O=N[O-]", "barrier": 1.2, "error": 1.0, "type": "dissociation"}]}

---

{"reactant": "CC[C@H](C=O)[C@H](C)O", "reactions_kcal_mol": [{"product": "CC/C=C/O.CC=O", "barrier": 39.8, "error": 0.3, "type": "loss of acetaldehyde"}, {"product": "CC[C@@H]1[C@@H](O)O[C@H]1C", "barrier": 52.9, "error": 0.3}, {"product": "CC/C(=C/O)C(C)O", "barrier": 55.9, "error": 0.3}, {"product": "C=C.CC(O)/C=C/O", "barrier": 64.2, "error": 0.3, "type": "loss of ethylene"}, {"product": "C=CC(C=O)CC.O", "barrier": 73.1, "error": 0.3, "type": "loss of water"}, {"product": "CC=O.CCCC=O", "barrier": 89.3, "error": 0.3, "type": "loss of acetaldehyde"}, {"product": "C.CCC(C=O)C=O", "barrier": 93.6, "error": 0.3, "type": "loss of methane"}]}